Calculated reactions, lowest barriers found (electronic energies, gas phase; reactants and products apart)

From C#[N+][O-].O=CF
* FC1OC=NO1, Ea = 18.2 ± 0.4 kcal/mol   reaction energy -32.1 ± 0.4 kcal/mol
* O=C(F)/C=N\O, Ea = 36.0 ± 0.5 kcal/mol   reaction energy -30.8 ± 0.4 kcal/mol
* O/N=C\F.[C-]#[O+], Ea = 39.4 ± 0.5 kcal/mol   reaction energy -19.2 ± 0.4 kcal/mol
* [O-][N+]#CC(O)F, Ea = 56.1 ± 0.4 kcal/mol   reaction energy -4.0 ± 0.4 kcal/mol


From C#[N+][O-].O=CC=O
* O=CC1OC=NO1, Ea = 11.2 ± 0.5 kcal/mol   reaction energy -35.4 ± 0.5 kcal/mol
* [O-][N+]#C[C@@H]1O[C@@H]1O, Ea = 37.4 ± 0.7 kcal/mol   reaction energy -3.8 ± 0.5 kcal/mol
* [O-][N+]1=CO[C@@H]2O[C@@H]21, Ea = 48.1 ± 0.6 kcal/mol   reaction energy -3.6 ± 0.5 kcal/mol


From C#[N+][O-].O=Cc1ccc(Cl)cc1
* Clc1ccc(C2OC=NO2)cc1, Ea = 14.9 ± 0.8 kcal/mol   reaction energy -31.5 ± 0.8 kcal/mol
* O=CC1=CC=C(Cl)[C@@H]2C=NO[C@H]12, Ea = 20.2 ± 0.8 kcal/mol   reaction energy -13.6 ± 0.8 kcal/mol
* O=C[C@@]12C=CC(Cl)=C[C@@H]1ON=C2, Ea = 22.9 ± 0.8 kcal/mol   reaction energy -6.0 ± 0.9 kcal/mol
* O=C(/C=N\O)c1ccc(Cl)cc1, Ea = 36.0 ± 0.9 kcal/mol   reaction energy -34.5 ± 0.8 kcal/mol
* O=Cc1ccc(Cl)cc1.[C-]#[N+]O, Ea = 37.5 ± 0.9 kcal/mol   reaction energy 14.7 ± 0.8 kcal/mol
* O=[N+]=CC1(Cl)C=CC(=C[O-])C=C1, Ea = 41.2 ± 2.2 kcal/mol   reaction energy 28.1 ± 2.2 kcal/mol


From C#[N+][O-].CC#CC=O
* Cc1oncc1C=O, Ea = 9.8 ± 0.6 kcal/mol   reaction energy -83.9 ± 0.6 kcal/mol
* CC#CC(=O)/C=N\O, Ea = 35.2 ± 0.6 kcal/mol   reaction energy -36.6 ± 0.6 kcal/mol
* CC#CC=O.[C-]#[N+]O, Ea = 44.2 ± 0.6 kcal/mol   reaction energy 14.7 ± 0.6 kcal/mol